Loss of hydrogen sulfide, calculated (gas phase, electronic energies; products apart; closed-shell steps only; machine-learned potential)

barrier, reaction energy in kcal/mol
- CCC(S)(OC)N(C)OC → C/C=C(\OC)N(C)OC.S: 42.0 ± 0.7, 19.1 ± 0.7
- CC1=C[C@@H](S)N[C@H]1F → CC1=CC=NC1F.S: 46.8 ± 0.6, 19.8 ± 0.6
- C#CC(=C=C(O)S)CO → C#CC(=C=C=O)CO.S: 50.8 ± 0.6, 11.0 ± 0.6
- CCC(C)(S)C(C)(C)OCl → C=C(CC)C(C)(C)OCl.S: 62.8 ± 0.8, 18.5 ± 0.7
- CC[C@@](C)(S)[C@H](N)NC → C=C(CC)C(N)NC.S: 63.9 ± 0.7, 21.3 ± 0.6
- C[C@@H]([C@H](C)O)[C@@H](S)C#N → C/C(=C/C#N)C(C)O.S: 68.7 ± 2.1, 14.5 ± 0.6